Computed reactions and barriers (electronic energies, gas phase; products in contact; machine-learned potential, ±0.6 kcal/mol)

COc1ccc(C[C:1]([OH:2])=[OH+:3])cc1>>COc1ccc(C[C:1]#[O+:2])cc1.[OH2:3]
broken C1–O3, O2–H4; formed O3–H4
barrier 52.1 kcal/mol; energy change +16.5 kcal/mol

[OH+]=C(CO[C:2](F)(F)[F:3])[OH:1]>>OC(C[O+]=[C:2](F)F)=[O:1].[FH:3]
broken O1–H4, C2–F3; formed F3–H4
barrier 20.0 kcal/mol; energy change +19.5 kcal/mol

O[C:1](=[OH+])CO[C:2](F)(F)[F:3]>>O[C:1](O)(C[O+]=[C:2](F)F)[F:3]
broken C2–F3; formed C1–F3
barrier 35.6 kcal/mol; energy change +27.3 kcal/mol

[OH+]=C([CH2:1]OC(F)(F)F)[OH:2]>>O/C(=[CH:1]/OC(F)(F)F)[OH2+:2]
broken C1–H3; formed O2–H3
barrier 88.4 kcal/mol; energy change +42.4 kcal/mol